Calculated reaction energies (gas phase, no zero-point energy; reactants and products apart; machine-learned potential, ±0.8 kcal/mol)

product, reaction energy (kcal/mol)

Start: CS/C=C/C=O.CS[C@H]1C[C@@H]1N
CS/C=C/[C@@H](O)N[C@H]1C[C@@H]1SC	-7.0  (addition)
CSC[C@H](C=O)N[C@H]1C[C@@H]1SC	-10.7  (addition)

---

Start: CC(=N)SC(C)C
C=CC.CC(N)=S	16.1  (loss of propene)
CC#N.CC(C)S	8.6
C=C(N)SC(C)C	8.9  ([1,3] hydrogen shift)
C=C=N.CC(C)S	36.5
C.CC(C)SC#N	9.6  (loss of methane)

---

Start: C=C=NC(C)(CCC)C(=N)O
CCC/C(C)=C(/O)NCC#N	-6.3  ([3,3] sigmatropic shift)
CC#N.CC/C=C(/C)C(=N)O	-7.3
C=C(CCC)C(=N)O.CC#N	-7.6
CCCC1(C)N=C(C)OC1=N	-30.4
CCCC1(C)N=C(C)N=C1O	-33.0
C=C=NC(C)(C#N)CCC.O	11.2  (loss of water)
C=C=NC(C)CCC.N=C=O	4.9  (loss of isocyanic acid)
C#C/N=C(/C)CCC.N=CO	33.2